Calculated reactions (gas phase, electronic energies; relative to separate molecules; ±0.8 kcal/mol)

CBC.CC(=O)/C=C/C(C)=O

| product | barrier (kcal/mol) |
|---|---|
| CB(C)OC(C)/C=C/C(C)=O | 5.3 |
| C.C[BH-]1[O+]=C(C)C=C1C(C)=O | 34.8 |